[3,3] sigmatropic shift: 12 computed examples (electronic energies, gas phase; closed-shell steps only; machine-learned potential, ±0.7 kcal/mol)

reaction energy in kcal/mol
C=CC(=O)CC(=O)F | C=C(F)OCC=C=O | +35
COc1ccc(C(=O)CC(=O)F)cc1 | C=C(F)OC1C=C(OC)C=CC1=C=O | +64
C#CC(=O)CC(=O)C(F)F | C=C(OC=C=C=O)C(F)F | +12
C#CC(=O)CC(=O)C1CCC1 | C=C(OC=C=C=O)C1CCC1 | +13
C=CC(C)(C=O)OC(=N)S | C/C(C=O)=C/CNC(=O)S | -22
C=C1OC(=C=C=O)CS1 | O=C1C#CCSC(=O)C1 | +7
N#Cc1ccc(C(=O)CC=O)cc1 | C=COC1C=C(C#N)C=CC1=C=O | +51
C=C=COC(N)C#N | C=C(C=O)N=C=CN | -1
C#CC(=O)CC(=O)c1ccncc1 | C#CC(=C)OC1C=NC=CC1=C=O | +52
C=NOC/C(C)=C\O | C=C(C)C(O)CN=O | +9
CP(C)C(=O)CC(=O)c1ccc(C#N)cc1 | C=C(OC1C=C(C#N)C=CC1=C=O)P(C)C | +55
C=C(C)NSC(C)=O | CC(=N)COC(C)=S | 0